Easiest computed reactions found for CN=C=O, by partner (electronic energies, gas phase; reactants and products apart; closed-shell steps only)

- trimethylamine → CNC(=O)CN(C)C (barrier 3.05 ± 0.02 eV, reaction energy -0.90 ± 0.02 eV)
- phosphoric acid → CNC(=O)OP(=O)(O)O (barrier 0.30 ± 0.03 eV, reaction energy -0.91 ± 0.03 eV)
- formonitrile oxide → C/N=c1/ocno1 (barrier 1.22 ± 0.02 eV, reaction energy -1.07 ± 0.02 eV)
- methyl hydroperoxide → CNC(=O)OOC (barrier 1.32 ± 0.02 eV, reaction energy -0.95 ± 0.02 eV)
- hydrogen chloride → CNC(=O)Cl (barrier 0.91 ± 0.02 eV, reaction energy -0.66 ± 0.02 eV)
- hydrazine → CNN.N=C=O (barrier 3.00 ± 0.02 eV, reaction energy -0.12 ± 0.02 eV)
- ozone → O=C=NCOOO (barrier 1.02 ± 0.09 eV, reaction energy -2.02 ± 0.02 eV)
- ethanol → CCOC(=O)NC (barrier 1.27 ± 0.02 eV, reaction energy -1.14 ± 0.02 eV)
- 1-methoxybutadiene → COC1C=CCC(=O)N1C (barrier 1.54 ± 0.03 eV, reaction energy -1.41 ± 0.03 eV)
- methanethiol → CNC(=O)SC (barrier 1.35 ± 0.02 eV, reaction energy -0.93 ± 0.02 eV)